Lowest calculated barriers found (gas phase, electronic energies; reactants and products apart; closed-shell steps only)

reaction, reaction energy, barrier (kcal/mol)
C[C@@H]1O[C@H](Cl)O[C@@H]1O >> C[C@@H](C=O)O[C@@H](O)Cl  9.6 ± 0.6  52.0 ± 0.6
C[C@@H]1O[C@H](Cl)O[C@@H]1O >> CCOC(Cl)OC=O  3.0 ± 0.6  92.6 ± 0.6
O=C1ONC(=C=C2CC2)C1=O >> O=c1o[nH]c2c1OCCC#C2  -1.1 ± 0.8  39.5 ± 2.1
[BH3-]/[O+]=C/CS >> BOCCS  -40.1 ± 0.3  14.6 ± 0.3
[BH3-]/[O+]=C/CS >> [BH3-][O+]1CC1S  21.5 ± 0.4  66.9 ± 0.4
[BH3-]/[O+]=C/CS >> [BH3-][OH+]/C=C/S  13.1 ± 0.3  71.0 ± 0.4
CC(=C=S)C1(CP)CNN1 >> C/C(=C\[S-])C1(CP)CN=[NH+]1  22.6 ± 2.1  35.9 ± 0.7
C/C=C(\F)CC[SiH2]N >> C[C@@H]1[C@@H](F)CC[Si@H]1N  -20.9 ± 0.6  49.7 ± 0.6
C/C=C(\F)CC[SiH2]N >> C[C@@H]1[C@@H](F)CC[Si@@H]1N  -21.4 ± 0.6  57.3 ± 0.6
C/C=C(\F)CC[SiH2]N >> CCC1(F)CC[SiH2]N1  -17.8 ± 0.6  64.3 ± 0.6
C/C=C(\F)CC[SiH2]N >> C=C(F)CC.C=[SiH]N  41.3 ± 0.6  69.3 ± 0.6
C/C=C(\F)CC[SiH2]N >> CC=C=CC[SiH2]N.F  26.2 ± 0.6  73.1 ± 0.6
C/C=C(\F)CC[SiH2]N >> C[C@@H]1N[SiH2]CC[C@H]1F  -11.1 ± 0.6  82.0 ± 0.6
C/C=C(\F)CC[SiH2]N >> C/C=C(\F)CC.N=[SiH2]  51.0 ± 0.6  83.3 ± 0.6
C[C@@H](F)[C@H](F)[C@@]1(N)CO1 >> C[C@@H](F)[C@H](F)C(=N)CO  -13.4 ± 0.6  40.0 ± 0.6
C[C@@H](F)[C@H](F)[C@@]1(N)CO1 >> C=C[C@H](F)[C@@]1(N)CO1.F  15.1 ± 0.6  65.4 ± 0.6
C[C@@H](F)[C@H](F)[C@@]1(N)CO1 >> C/C=C(/F)C1(N)CO1.F  15.9 ± 0.6  68.1 ± 0.6
C[C@@H](F)[C@H](F)[C@@]1(N)CO1 >> C/C(F)=C\C1(N)CO1.F  12.1 ± 0.6  70.5 ± 0.6
C[C@@H](F)[C@H](F)[C@@]1(N)CO1 >> C[C@@H](F)[C@H](F)CC(N)=O  -41.3 ± 0.6  72.2 ± 2.1
C[C@@H](F)[C@H](F)[C@@]1(N)CO1 >> C[C@@H](F)[C@H](F)[C@@]1(N)[CH-][OH+]1  61.5 ± 0.6  73.7 ± 0.6
CO/C(C)=C\SON >> COC(C)(C=S)[NH2+][O-]  4.8 ± 0.6  23.2 ± 0.6
CO/C(C)=C\SON >> COC(C)C=S.N=O  18.0 ± 2.1  38.3 ± 0.6
CO/C(C)=C\SON >> C=C(C=S)OC.NO  4.4 ± 0.6  51.4 ± 0.6
CO/C(C)=C\SON >> COC(C)=C=S.NO  12.8 ± 0.6  62.7 ± 0.6
C=CC(F)CC(=O)F >> C=C(F)OC/C=C\F  33.3 ± 0.6  56.9 ± 0.6
C=CC(F)CC(=O)F >> C=C/C=C\C(=O)F.F  8.1 ± 0.6  60.8 ± 0.6
C=CC(F)CC(=O)F >> C=CC(F)C=C=O.F  31.0 ± 0.6  63.7 ± 0.6
C=CC(F)CC(=O)F >> FC1=CC(F)CCO1  6.7 ± 0.6  73.7 ± 0.6
C=CC(F)CC(=O)F >> C[C@@H]1[C@H](F)[C@@H]1C(=O)F  9.1 ± 0.6  73.9 ± 0.6
C=CC(F)CC(=O)F >> F[C@@H]1C[C@]2(F)OC[C@H]12  34.0 ± 0.6  74.3 ± 0.6
C=CC(F)CC(=O)F >> C=C=CCC(=O)F.F  23.9 ± 0.6  76.8 ± 0.6
C=CC(F)CC(=O)F >> OC1(F)CC=C(F)C1  0.1 ± 0.6  79.0 ± 0.6
C=CC(F)CC(=O)F >> O[C@@]1(F)C=C[C@@H](F)C1  0.5 ± 0.6  83.8 ± 0.6
CC(C)SC(=C=C=O)C(=O)Br >> C=CC.O=C=CC(=S)C(=O)Br  9.7 ± 0.8  40.1 ± 0.8
CC(C)SC(=C=C=O)C(=O)Br >> CC(C)=S.O=CC#CC(=O)Br  32.8 ± 0.8  51.9 ± 0.8
CC(C)SC(=C=C=O)C(=O)Br >> CC(C)C(=C=O)C(=S)C(=O)Br  -16.6 ± 0.8  55.6 ± 0.8
CC(C)SC(=C=C=O)C(=O)Br >> CC(C)OC#CC(=S)C(=O)Br  24.1 ± 0.8  73.1 ± 2.2
CC(C)SC(=C=C=O)C(=O)Br >> CC1CC(C=O)=C(C(=O)Br)S1  -31.9 ± 0.8  81.8 ± 0.8
CC(C)SC(=C=C=O)C(=O)Br >> C[C@@H]1C[C@@](C=C=O)(C(=O)Br)S1  -13.6 ± 0.8  87.3 ± 0.8
Br[C@@]12N[C@@H]1O2 >> N=C(Br)C=O  -81.3 ± 0.4  6.8 ± 0.4
Br[C@@]12N[C@@H]1O2 >> N=CC(=O)Br  -86.2 ± 0.4  7.2 ± 0.4
COC(N)C#N.CPCl >> COC(N)/C(Cl)=N/PC  -0.8 ± 0.6  43.2 ± 0.7
COC(N)C#N.CPCl >> COC(N)C(=N)P(C)Cl  -15.6 ± 0.6  52.3 ± 0.7
C1OP[C@@H]2O[C@H]12.CCC(C)N=S >> CC[C@@H](C[C@H]1POC[C@H]1O)N=S  -31.4 ± 2.2  71.6 ± 2.2